Reactions found by calculation (electronic energies, gas phase; products apart; closed-shell steps only)

CC(C)([C:2](=S)[NH:1]C)[NH2:3]>>CC1(C)[C:2]([S-])([NH2+:1]C)[NH:3]1
broken N3–H4; formed N1–H4, C2–N3
Ea = 67 ± 1 kcal/mol, ΔE 47 ± 1 kcal/mol

CC(C)(N)C([NH:2][CH3:1])=[S:3]>>CC(C)(N)C(=[NH:2])[S:3][CH3:1]
broken C1–N2; formed C1–S3
Ea = 73 ± 1 kcal/mol, ΔE 9 ± 1 kcal/mol

CC(C)(N)C([NH:1]C)=[S:2]>>CC(C)(N)/C(=[N:1]/C)[SH:2]
broken N1–H3; formed S2–H3
Ea = 76 ± 1 kcal/mol, ΔE 13 ± 1 kcal/mol

CC(C)(N)[C:3](=S)[NH:2][CH3:1]>>CC(C)(N)[CH:3]=S.[CH2:1]=[NH:2]
broken C1–H4, N2–C3; formed C3–H4
Ea = 88 ± 1 kcal/mol, ΔE 42 ± 1 kcal/mol

C[CH:3](C(CO)=[S:4])[C:2]#[CH:1]>>C[c:3]1c(CO)[s:4][cH:1][cH:2]1
broken C3–H5; formed C1–S4, C2–H5
Ea = 41 ± 1 kcal/mol, ΔE -49 ± 1 kcal/mol

C[CH:2](C#[CH:1])[C:3](CO)=[S:4]>>C[C:2]1=C=[CH:1][S:4][CH:3]1CO
broken C2–H5; formed C1–S4, C3–H5
Ea = 48 ± 1 kcal/mol, ΔE 24 ± 1 kcal/mol

CC(C(=S)C[OH:3])[C:2]#[CH:1]>>CC1C(=S)C[O:3][C:2]1=[CH2:1]
broken O3–H4; formed C1–H4, C2–O3
Ea = 57 ± 1 kcal/mol, ΔE -27 ± 1 kcal/mol

C#CC(C)C(=[S:1])[CH2:2]O>>C#CC(C)/C([SH:1])=[CH:2]\O
broken C2–H3; formed S1–H3
Ea = 58 ± 1 kcal/mol, ΔE 0 ± 1 kcal/mol

CC(C(=S)C[OH:3])[C:2]#[CH:1]>>CC1C(=S)C[O:3][CH:1]=[CH:2]1
broken O3–H4; formed C1–O3, C2–H4
Ea = 81 ± 1 kcal/mol, ΔE -26 ± 1 kcal/mol

C#CC(C)[C:1](=S)[CH2:2][OH:3]>>C#CC(C)[CH:1]=S.[CH2:2]=[O:3]
broken C1–C2, O3–H4; formed C1–H4
Ea = 99 ± 1 kcal/mol, ΔE 25 ± 1 kcal/mol

CC1=C(C)[CH2:3]CC[P:1]1[CH3:2]>>CC1=[P:1]CC[CH:3]=C1C.[CH4:2]
broken P1–C2, C3–H4; formed C2–H4
Ea = 71 ± 1 kcal/mol, ΔE 19 ± 1 kcal/mol

CC1=C(C)[P:1]([CH3:2])[CH2:3]CC1>>CC1=C(C)[P:1]=[CH:3]CC1.[CH4:2]
broken P1–C2, C3–H4; formed C2–H4
Ea = 97 ± 1 kcal/mol, ΔE 23 ± 1 kcal/mol

CC1=C(C)[CH2:3]C[CH2:2][P:1]1C>>CC(/C(C)=[CH:3]\C[CH3:2])=[P:1]/C
broken P1–C2, C3–H4; formed C2–H4
Ea = 108 ± 1 kcal/mol, ΔE 22 ± 1 kcal/mol

C/N=C/C1=C(C(C)F)[CH2:1][CH2:2]1>>C/N=C/C(C(C(C)F)=[CH2:1])=[CH2:2]
broken C1–C2
Ea = 37 ± 1 kcal/mol, ΔE -4 ± 1 kcal/mol

C/N=C/C1=C([CH:1]([CH3:2])[F:3])CC1>>C/N=C/C1=C([CH:1]=[CH2:2])CC1.[FH:3]
broken C1–F3, C2–H4; formed F3–H4
Ea = 59 ± 1 kcal/mol, ΔE 13 ± 1 kcal/mol

C/N=C/[C:1]1=[C:2]([CH:3](C)F)CC1>>C/N=C/[C@@:1]12CC[C@@H:2]1[C@:3]2(C)F
broken C3–H4; formed C1–C3, C2–H4
Ea = 69 ± 1 kcal/mol, ΔE 8 ± 1 kcal/mol

C/N=C/C1=C([CH:1](C)[F:2])C[CH2:3]1>>C/N=C/C1=[CH:3]C/C1=[CH:1]\C.[FH:2]
broken C1–F2, C3–H4; formed F2–H4
Ea = 71 ± 1 kcal/mol, ΔE 16 ± 1 kcal/mol

CCO[CH2:2]/C=N\C#[CH:1]>>CCO/[CH:2]=C/N=C=[CH2:1]
broken C2–H3; formed C1–H3
Ea = 47 ± 1 kcal/mol, ΔE -15 ± 1 kcal/mol

CC[SiH](C)[C:1](CC)([CH3:2])[CH2:3]C>>CC[SiH](C)[C:1](CC)=[CH2:2].C[CH3:3]
broken C1–C3, C2–H4; formed C3–H4
Ea = 85 ± 2 kcal/mol, ΔE 18 ± 1 kcal/mol

CC[C:3](C)(CC)[SiH:2](C)[CH2:1]C>>C/[CH:1]=[SiH:2]/C.CC[CH:3](C)CC
broken C1–H4, Si2–C3; formed C3–H4
Ea = 95 ± 1 kcal/mol, ΔE 47 ± 1 kcal/mol

CC[SiH:1](C)[C:2](C)(CC)[CH2:3]C>>CC[Si:1](C)([CH:2](C)CC)[CH2:3]C
broken Si1–H4, C2–C3; formed Si1–C3, C2–H4
Ea = 98 ± 2 kcal/mol, ΔE -8 ± 1 kcal/mol

CC[SiH:1](C)[C:2](C)(CC)C[CH3:3]>>CC[Si@H:1](C)[CH2:3]C[C@H:2](C)CC
broken Si1–C2, C3–H4; formed Si1–C3, C2–H4
Ea = 104 ± 1 kcal/mol, ΔE -3 ± 1 kcal/mol